Easiest reactions found, calculated (gas phase, electronic energies; reactants and products apart; closed-shell steps only)

Reactant: CC(=N)C(C)(CN)C(C)C
Product: C/C(=C\N)C(C)C.C[C]N
Barrier: 323 ± 3 kJ/mol
Reaction energy: 229 ± 3 kJ/mol

Reactant: CC(=N)C(C)(CN)C(C)C
Product: C=C(N)C(C)(CN)C(C)C
Barrier: 373 ± 3 kJ/mol
Reaction energy: 29 ± 3 kJ/mol

Reactant: CC(=N)C(C)(CN)C(C)C
Product: C.CC(C)C(C)(C#N)CN
Barrier: 413 ± 3 kJ/mol
Reaction energy: 2 ± 3 kJ/mol

Reactant: CC(=N)C(C)(CN)C(C)C
Product: C.CC(C)C1(C)CNC1=N
Barrier: 413 ± 3 kJ/mol
Reaction energy: 58 ± 3 kJ/mol

Reactant: CC(=N)C(C)(CN)C(C)C
Product: CC#N.CC(C)C(C)CN
Barrier: 417 ± 3 kJ/mol
Reaction energy: 20 ± 3 kJ/mol

Reactant: CC(=N)C(C)(CN)C(C)C
Product: C=N.CC(=N)C(C)C(C)C
Barrier: 433 ± 3 kJ/mol
Reaction energy: 86 ± 3 kJ/mol


Reactant: C=NN(C)C(=C)S
Product: C=C([S-])/[N+](C)=N\C
Barrier: 99 ± 2 kJ/mol
Reaction energy: 64 ± 2 kJ/mol

Reactant: C=NN(C)C(=C)S
Product: C=N[NH+](C)C(=C)[S-]
Barrier: 116 ± 2 kJ/mol
Reaction energy: 69 ± 2 kJ/mol

Reactant: C=NN(C)C(=C)S
Product: C#N.C/N=C(/C)S
Barrier: 134 ± 2 kJ/mol
Reaction energy: -104 ± 2 kJ/mol

Reactant: C=NN(C)C(=C)S
Product: C=NN(C)C(C)=S
Barrier: 179 ± 2 kJ/mol
Reaction energy: -86 ± 2 kJ/mol


Reactant: CP(C)[C@H]1C[C@]1(C)N
Product: CC(=N)CCP(C)C
Barrier: 217 ± 9 kJ/mol
Reaction energy: -48 ± 2 kJ/mol

Reactant: CP(C)[C@H]1C[C@]1(C)N
Product: C=C(N)CCP(C)C
Barrier: 260 ± 2 kJ/mol
Reaction energy: -34 ± 2 kJ/mol

Reactant: CP(C)[C@H]1C[C@]1(C)N
Product: CP(C)[C-]1CC1(C)[NH3+]
Barrier: 283 ± 2 kJ/mol
Reaction energy: 274 ± 2 kJ/mol

Reactant: CP(C)[C@H]1C[C@]1(C)N
Product: C=C1CC1P(C)C.N
Barrier: 325 ± 2 kJ/mol
Reaction energy: 116 ± 2 kJ/mol


Reactant: C[C@H](F)[C@H]1N(C)[C@@]1(C)P
Product: CN[C@@H](C(C)=P)[C@H](C)F
Barrier: 168 ± 3 kJ/mol
Reaction energy: -50 ± 3 kJ/mol

Reactant: C[C@H](F)[C@H]1N(C)[C@@]1(C)P
Product: C=N[C@@](C)(P)C[C@H](C)F
Barrier: 299 ± 9 kJ/mol
Reaction energy: -55 ± 3 kJ/mol


Reactant: C=C(Br)[C@H](O)[C@@H](O)[SiH3]
Product: C/C(Br)=C/O.O=C[SiH3]
Barrier: 201 ± 2 kJ/mol
Reaction energy: 65 ± 2 kJ/mol

Reactant: C=C(Br)[C@H](O)[C@@H](O)[SiH3]
Product: C=CBr.O=CC(O)[SiH3]
Barrier: 366 ± 2 kJ/mol
Reaction energy: 64 ± 2 kJ/mol

Reactant: C=C(Br)[C@H](O)[C@@H](O)[SiH3]
Product: C=C(Br)C=O.OC[SiH3]
Barrier: 405 ± 2 kJ/mol
Reaction energy: 78 ± 2 kJ/mol


Reactant: CC(N)(N)CO.CC=C1OCO1
Product: CCC1(NC(C)(N)CO)OCO1
Barrier: 229 ± 4 kJ/mol
Reaction energy: -120 ± 4 kJ/mol

Reactant: CC(N)(N)CO.CC=C1OCO1
Product: CC(OCC(C)(N)N)C1OCO1
Barrier: 292 ± 4 kJ/mol
Reaction energy: -55 ± 4 kJ/mol

Reactant: CC(N)(N)CO.CC=C1OCO1
Product: CCC1(C(O)C(C)(N)N)OCO1
Barrier: 363 ± 4 kJ/mol
Reaction energy: -109 ± 4 kJ/mol

Reactant: CC(N)(N)CO.CC=C1OCO1
Product: C[C@H]([C]OCO)[C@@H](O)C(C)(N)N
Barrier: 448 ± 4 kJ/mol
Reaction energy: 84 ± 4 kJ/mol